Calculated reaction energies (gas phase, electronic energies; products apart; machine-learned potential, ±0.6 kcal/mol)

{
  "reactant": "N=NCC1(Br)CCC1",
  "reactions_kcal_mol": [
    {
      "product": "C=C(Br)CCC.N#N",
      "reaction_energy": -56.6,
      "type": "loss of nitrogen"
    },
    {
      "product": "Br.N=NCC1=CCC1",
      "reaction_energy": 25.5,
      "type": "loss of hydrogen bromide"
    },
    {
      "product": "N/N=C/C1(Br)CCC1",
      "reaction_energy": -5.6,
      "type": "[1,3] hydrogen shift"
    },
    {
      "product": "N=NC[C@@H]1CC[C@@H]1Br",
      "reaction_energy": 1.6
    }
  ]
}